[R]C=C=C with formonitrile oxide ([3+2] cycloaddition): calculated barriers against R (gas phase, no zero-point energy; relative to separate molecules; lowest routes found; machine-learned potential, ±3 kJ/mol)

R = methylsulfonyl: C#[N+][O-].C=C=CS(C)(=O)=O → C=C1ON=CC1S(C)(=O)=O

barrier, kJ/mol
C#[N+][O-].C=C=CC#CC → C=C1ON=CC1C#CC: 66
C#[N+][O-].C=C=CCO → C=C1ON=CC1CO: 63
C#[N+][O-].C=C=CC(=O)O → C=C1ON=CC1C(=O)O: 57
C#[N+][O-].C=C=CCl → C=C1ON=CC1Cl: 68
C#[N+][O-].C=C=CB(O)O → C=C1ON=CC1B(O)O: 54
C#[N+][O-].C=C=COC(C)=O → C=C1ON=CC1OC(C)=O: 62
C#[N+][O-].C=C=CS(C)=O → C=C1ON=CC1S(C)=O: 48
C#[N+][O-].C=C=CC(C)C → C=C1ON=CC1C(C)C: 71
C#[N+][O-].C=C=C → C=C1CC=NO1: 62
C#[N+][O-].C=C=CBr → C=C1ON=CC1Br: 66
C#[N+][O-].C=C=CS(C)(=O)=O → C=C1ON=CC1S(C)(=O)=O: 48